Easiest reactions found, calculated (gas phase, electronic energies; reactants and products apart; closed-shell steps only)

# O=C(/C=C\C1CC1)OO

| product | barrier (eV) | reaction energy (eV) | kind |
|---|---|---|---|
| C=C/C=C\CC(=O)OO | 2.43 ± 0.02 | -0.23 ± 0.02 |  |

# N#C/C=C/C1CC1

| product | barrier (eV) | reaction energy (eV) | kind |
|---|---|---|---|
| C=C/C=C\CC#N | 2.59 ± 0.09 | -0.20 ± 0.02 |  |

# CC/C=C/OP(=O)(OC)OC

| product | barrier (eV) | reaction energy (eV) | kind |
|---|---|---|---|
| C#CCC.COP(=O)(O)OC | 2.41 ± 0.03 | 1.10 ± 0.03 |  |
| CCC=C=O.CO[PH](=O)OC | 4.04 ± 0.04 | 1.73 ± 0.03 |  |

# C=CP(C)C.CP(C)C

| product | barrier (eV) | reaction energy (eV) | kind |
|---|---|---|---|
| CP(C)CCCP(C)C | 3.67 ± 0.03 | -0.98 ± 0.03 | addition |
| CC(CP(C)C)P(C)C | 3.84 ± 0.03 | -0.96 ± 0.03 | addition |

# CC(C)/C=C\C(C)C

| product | barrier (eV) | reaction energy (eV) | kind |
|---|---|---|---|
| C.C=C/C=C\C(C)C | 3.47 ± 0.09 | 0.78 ± 0.01 | loss of methane |
| CC(C)C[C@@H]1C[C@H]1C | 3.71 ± 0.09 | 0.26 ± 0.01 |  |

# CS/C=C/C(N)=O

| product | barrier (eV) | reaction energy (eV) | kind |
|---|---|---|---|
| CS/C=C/C(=N)O | 2.05 ± 0.02 | 0.48 ± 0.02 | [1,3] hydrogen shift |
| CSC(N)C=C=O | 2.45 ± 0.02 | 1.06 ± 0.02 | [1,3] shift of a group |
| CSC=C=C(N)O | 2.95 ± 0.02 | 1.68 ± 0.02 | [1,3] hydrogen shift |
| C=CSC.N=C=O | 3.19 ± 0.02 | 0.79 ± 0.02 | loss of isocyanic acid |
| CC(C=S)C(N)=O | 3.39 ± 0.09 | 0.00 ± 0.02 | [1,3] shift of a group |

# N[C@@H]1C[C@@]2(CO1)O[SiH2]2

| product | barrier (eV) | reaction energy (eV) | kind |
|---|---|---|---|
| NC1C=C([SiH2]O)CO1 | 2.00 ± 0.02 | -1.35 ± 0.02 |  |
| N=CCC1(CO)O[SiH2]1 | 2.47 ± 0.02 | 0.41 ± 0.02 |  |
| CC1(COC=N)O[SiH2]1 | 4.18 ± 0.03 | 0.26 ± 0.02 |  |

# C=CSC.CCO

| product | barrier (eV) | reaction energy (eV) | kind |
|---|---|---|---|
| CCOC(C)SC | 2.13 ± 0.02 | -0.72 ± 0.02 | addition |
| CCOCCSC | 2.36 ± 0.02 | -0.63 ± 0.02 | addition |
| CCC(CO)SC | 3.60 ± 0.09 | -1.06 ± 0.02 |  |
| CSCCCCO | 3.94 ± 0.02 | -0.92 ± 0.02 | addition |